Calculated reactions (gas phase, electronic energies; relative to separate molecules; closed-shell steps only)

{"reactant": "CC(=O)Cl.CNC", "reactions_kcal_mol": [{"product": "CC(=O)N(C)C.Cl", "barrier": 0, "error": 1}, {"product": "CNC(C)(Cl)OC", "barrier": 60, "error": 1}]}

---

{"reactant": "BC1=N[C@H](O)[C@@H]2O[C@H]12", "reactions_kcal_mol": [{"product": "BC(=C/C=O)/N=C\\O", "barrier": 48, "error": 2}, {"product": "BC1=COCC(O)=N1", "barrier": 58, "error": 2}, {"product": "BC1=NC(O)CC1=O", "barrier": 58, "error": 2}]}

---

{"reactant": "CCC1SCC(N)(N)C1=O", "reactions_kcal_mol": [{"product": "CCC1SCC(=N)C1=O.N", "barrier": 59, "error": 1, "type": "loss of ammonia"}, {"product": "C=C.NC1(N)CSC=C1O", "barrier": 62, "error": 1, "type": "loss of ethylene"}, {"product": "CC[C@H]1SC[C@@]2(N)N[C@@]12O", "barrier": 66, "error": 1}, {"product": "C/C=C/C(=O)C(N)(N)CS", "barrier": 72, "error": 2}]}

---

{"reactant": "CN(C)C.COCC(=O)Cl", "reactions_kcal_mol": [{"product": "CCl.COCC(=O)N(C)C", "barrier": 57, "error": 1}, {"product": "COCC(Cl)(OC)N(C)C", "barrier": 63, "error": 1}]}

---

{"reactant": "Cl.O=C(Cl)CS", "reactions_kcal_mol": [{"product": "OC(Cl)(Cl)CS", "barrier": 34, "error": 1, "type": "addition"}]}

---

{"reactant": "FCC1CCOP1S", "reactions_kcal_mol": [{"product": "OCCC(CF)P=S", "barrier": 34, "error": 1}, {"product": "FCCCCOP=S", "barrier": 57, "error": 1}, {"product": "C=CCCOP(F)S", "barrier": 59, "error": 1}, {"product": "C=C1CCOP1S.F", "barrier": 64, "error": 1, "type": "loss of hydrogen fluoride"}, {"product": "C=CC(CF)P(O)S", "barrier": 80, "error": 1}]}

---

{"reactant": "C/C(F)=C\\S.SC1CONS1", "reactions_kcal_mol": [{"product": "C[C@](F)(CS)S[C@H]1CONS1", "barrier": 44, "error": 1, "type": "addition"}]}

---

{"reactant": "C1=CCC=C1.CP(C)CC(=O)Cl", "reactions_kcal_mol": [{"product": "CP(C)C[C@]1(Cl)O[C@@H]2C=C[C@H]1C2", "barrier": 28, "error": 1, "type": "[4+2] cycloaddition"}, {"product": "CP(C)CC(=O)[C@H]1C=C[C@@H](Cl)C1", "barrier": 34, "error": 1}, {"product": "CP(C)/C=C(/Cl)OC1C=CCC1", "barrier": 39, "error": 1, "type": "addition"}, {"product": "CP(C)CC(O)(Cl)C1C=CC=C1", "barrier": 42, "error": 1, "type": "addition"}, {"product": "CP(C)[C@H](C(=O)Cl)[C@@H]1C=CCC1", "barrier": 44, "error": 2, "type": "addition"}]}

---

{"reactant": "O=C(O)CCC(=O)Cl.[SiH4]", "reactions_kcal_mol": [{"product": "O=CCCC(=O)O.[SiH3]Cl", "barrier": 39, "error": 1}, {"product": "O=C(O)CCC(Cl)O[SiH3]", "barrier": 40, "error": 1, "type": "addition"}, {"product": "O[C@]1(O[SiH3])CC[C@H](Cl)O1", "barrier": 42, "error": 1}]}

---

{"reactant": "N=CCC(CBr)NO", "reactions_kcal_mol": [{"product": "C=CN.O/N=C\\CBr", "barrier": 48, "error": 1}, {"product": "N=CCC(=N)CBr.O", "barrier": 63, "error": 1, "type": "loss of water"}, {"product": "N[C@H]1C[C@H](CBr)N1O", "barrier": 65, "error": 1}, {"product": "C=CN.ON/C=C\\Br", "barrier": 66, "error": 1}]}

---

{"reactant": "C=CC(=C)C.O=C(Cl)COC(F)(F)F", "reactions_kcal_mol": [{"product": "CC1=CCC(Cl)(COC(F)(F)F)OC1", "barrier": 28, "error": 1, "type": "[4+2] cycloaddition"}, {"product": "C=CC(C)(C)O/C(Cl)=C/OC(F)(F)F", "barrier": 39, "error": 1, "type": "addition"}, {"product": "C=C(C)C(C)O/C(Cl)=C/OC(F)(F)F", "barrier": 40, "error": 1, "type": "addition"}, {"product": "CC(C)=CCC(OC(F)(F)F)C(=O)Cl", "barrier": 45, "error": 2, "type": "addition"}, {"product": "C=C(C)CCO/C(Cl)=C/OC(F)(F)F", "barrier": 46, "error": 1, "type": "addition"}, {"product": "C/C=C(/C)CC(OC(F)(F)F)C(=O)Cl", "barrier": 46, "error": 1, "type": "addition"}, {"product": "C/C(=C/CCOC(F)(F)F)CC(=O)Cl", "barrier": 70, "error": 1}]}

---

{"reactant": "C[Si](C)(C)CC(=O)Cl.O=CO", "reactions_kcal_mol": [{"product": "C[Si](C)(C)CC(=O)OC=O.Cl", "barrier": 30, "error": 1}, {"product": "C=C(Cl)OC(O)O[Si](C)(C)C", "barrier": 37, "error": 1}, {"product": "C[Si](C)(C)CC(O)(Cl)OC=O", "barrier": 45, "error": 1, "type": "addition"}]}